Easiest reactions found, calculated (gas phase, no zero-point energy; reactants and products apart; from a machine-learned potential)

**C=C(CC)SC(C)(C)OC**
* C=C(C)OC.CCC(C)=S, ΔE 64 ± 3 kJ/mol   barrier 187 ± 3 kJ/mol
* C=C(C)OC.C=C(S)CC, ΔE 84 ± 3 kJ/mol   barrier 213 ± 3 kJ/mol
* CCC(=S)CC(C)(C)OC, ΔE -9 ± 3 kJ/mol   barrier 248 ± 3 kJ/mol  ([1,3] shift of a group)
* CC(C)=O.CCC(=S)CC, ΔE -19 ± 3 kJ/mol   barrier 335 ± 3 kJ/mol  (loss of acetone)
* C=C(CC)SC(C)C.C=O, ΔE 53 ± 3 kJ/mol   barrier 348 ± 9 kJ/mol  (loss of formaldehyde)

* * *

**BC(C)C(C)=O.NOC(N)=C=S**
* B[C@H](C)[C@@](C)(O)C(=S)C(=N)ON, ΔE -139 ± 4 kJ/mol   barrier 34 ± 4 kJ/mol  (addition)

* * *

**C[C@H]1C=C[C@@H]1[C@@H](O)F**
* C/C=C/C=C/C(O)F, ΔE -43 ± 2 kJ/mol   barrier 147 ± 2 kJ/mol  (ring opening)
* C/C=C\C=C/C(O)F, ΔE -29 ± 2 kJ/mol   barrier 175 ± 3 kJ/mol  (ring opening)
* C[C@H]1C=C[C@@H]1C=O.F, ΔE 51 ± 2 kJ/mol   barrier 186 ± 2 kJ/mol  (loss of hydrogen fluoride)
* CC1C=CC1.O=CF, ΔE 47 ± 2 kJ/mol   barrier 195 ± 2 kJ/mol
* CC1C=C/C1=C\O.F, ΔE 83 ± 2 kJ/mol   barrier 251 ± 2 kJ/mol  (loss of hydrogen fluoride)
* C[C@H]1C[C@@H]2O[C@@H](F)[C@H]12, ΔE 29 ± 2 kJ/mol   barrier 290 ± 2 kJ/mol
* C[C@@H]1[C@@H]2C[C@H]1O[C@H]2F, ΔE -6 ± 2 kJ/mol   barrier 312 ± 2 kJ/mol

* * *

**C=C(S)C(C)(C)/C(C)=C\C**
* C=C1S[C@H](C)[C@H](C)C1(C)C, ΔE -98 ± 3 kJ/mol   barrier 215 ± 9 kJ/mol
* C.C=C1SC1(C)/C(C)=C\C, ΔE 81 ± 3 kJ/mol   barrier 302 ± 3 kJ/mol  (loss of methane)